Computed reactions and their energies (gas phase, no zero-point energy; closed-shell steps only; from a machine-learned potential, ±0.03 eV)

CC(CON)(C[C:2]#[C:3]N)[CH2:1]N → C[C@]1(CON)C[CH:2]=[C:3](N)[C@@H:1]1N (rearrangement): broken C1–H4; formed C1–C3, C2–H4; energy change -1.67 eV

CC(CN)(CON)C[C:1]#C[NH2:2] → CC(CN)(CON)C[CH:1]=C=[NH:2] (rearrangement): broken N2–H3; formed C1–H3; energy change -0.48 eV